Calculated reactions (gas phase, no zero-point energy; relative to separate molecules; closed-shell steps only)

**CN(C)C(=O)CC1CCC1**

| product | barrier (kJ/mol) | kind |
|---|---|---|
| C[NH+](C)/C([O-])=C/C1CCC1 | 292 ± 3 | [1,3] hydrogen shift |
| C=CC(C)CC(=O)N(C)C | 330 ± 9 |  |
| CC1CCC1.CN1CC1=O | 434 ± 9 |  |

**O=S(=O)(Cl)Cc1cccs1.[N-]=[N+]=N**

| product | barrier (kJ/mol) | kind |
|---|---|---|
| O=S(=O)(Cl)CC1=C[C@@H]2NN=N[C@@H]2S1 | 132 ± 4 | [3+2] cycloaddition |
| O=S(=O)(Cl)C[C@@]12N=NN[C@@H]1C=CS2 | 139 ± 4 | [3+2] cycloaddition |
| N#N.O=S(=O)(Cl)CC1=C[C@@H]2N[C@@H]2S1 | 165 ± 4 |  |
| N#N.O=S(=O)(Cl)C[C@@]12N[C@@H]1C=CS2 | 181 ± 4 |  |
| [N-]=[N+]=NS(=O)(O)(Cl)Cc1cccs1 | 235 ± 4 | addition |
| O=S1(Cl)(Cc2cccs2)N=NNO1 | 316 ± 4 | [3+2] cycloaddition |

**Cc1ccc(CC([O-])(N=[N+]=[N-])OO)cc1**

| product | barrier (kJ/mol) | kind |
|---|---|---|
| Cc1ccc(C/N=C(/[O-])OO)cc1.N#N | 232 ± 4 | loss of nitrogen |

**O=[N+]([O-])CS(=O)(=O)Cl.P**

| product | barrier (kJ/mol) | kind |
|---|---|---|
| O=S(=O)(Cl)CN1O[PH3]O1 | 105 ± 3 | [3+1] cycloaddition |
| O=S(=O)(Cl)CN(O)OP | 152 ± 3 | addition |
| O=NCS(=O)(=O)Cl.O=[PH3] | 176 ± 9 | substitution at oxygen |

**C=C=CC(=N)Cl.O=C(Br)C1CO1**

| product | barrier (kJ/mol) | kind |
|---|---|---|
| C=C1C=C(Cl)N[C@@](Br)([C@@H]2CO2)O1 | 131 ± 4 | [4+2] cycloaddition |
| C#C[C@@H](O[C@H](Br)[C@@H]1CO1)C(=N)Cl | 207 ± 4 | addition |
| C=C(/C=C(\N)Cl)C1(C(=O)Br)CO1 | 222 ± 4 | addition |

**C[C@@H]1C=C(S)C(=O)[C@@H]1O**

| product | barrier (kJ/mol) | kind |
|---|---|---|
| C/C=C\C(=[SH+])/C([O-])=C/O | 183 ± 3 | ring opening |
| C[C@@H]1CC(=S)C(=O)[C@@H]1O | 287 ± 3 | [1,3] hydrogen shift |
| CC/C=C(/S)C(=O)C=O | 393 ± 3 |  |
| CC1=CC(=S)[C@H](O)[C@@H]1O | 404 ± 3 |  |